Computed reactions, easiest found (gas phase, electronic energies; relative to separate molecules; ±0.8 kcal/mol)

C=CO.O=C=CC1CO1

| product | barrier (kcal/mol) | reaction energy (kcal/mol) | kind |
|---|---|---|---|
| O=CC/C(O)=C/C1CO1 | 10 | -31 | addition |
| C=COC(=O)CC1CO1 | 40 | -36 | addition |
| C[C@H](O)OC#C[C@@H]1CO1 | 40 | 8 | addition |

* * *

C=CO.O=C=Cc1ccncc1

| product | barrier (kcal/mol) | reaction energy (kcal/mol) | kind |
|---|---|---|---|
| O=CC/C(O)=C/c1ccncc1 | 9 | -27 | addition |
| O=C=CC1=C[C@H]2C[C@@H](O)[C@@H]1C=N2 | 33 | -4 | [4+2] cycloaddition |
| O=C=CC1=C[C@H]2N=C[C@@H]1C[C@H]2O | 34 | -4 | [4+2] cycloaddition |
| C=C(O)C1C=NCC=C1C=C=O | 61 | 7 | addition |

* * *

C#CC=C=O.C=CO

| product | barrier (kcal/mol) | reaction energy (kcal/mol) | kind |
|---|---|---|---|
| C#CCC(=O)CC=O | 18 | -34 | addition |
| O=C1C=C=CC(O)C1 | 18 | -21 | [4+2] cycloaddition |
| C#CC#COC(C)O | 35 | 4 | addition |
| CC(O)C=C=C=C=O | 35 | -20 | addition |
| C#CCC(=O)OC=C | 38 | -33 | addition |

* * *

C=CO.O=C=Cc1ccc(Cl)cc1

| product | barrier (kcal/mol) | reaction energy (kcal/mol) | kind |
|---|---|---|---|
| O=CC/C(O)=C\c1ccc(Cl)cc1 | 14 | -25 | addition |
| O=C1C=C2C=CC(Cl)=C[C@H]2[C@@H](O)C1 | 24 | -21 | [4+2] cycloaddition |
| O=C=CC1=C[C@H]2C(Cl)=C[C@@H]1C[C@H]2O | 37 | 0 | [4+2] cycloaddition |
| O=CCC(C=O)c1ccc(Cl)cc1 | 48 | -30 | addition |
| O=CCO/C=C\c1ccc(Cl)cc1 | 53 | -11 | addition |